Calculated reactions (gas phase, no zero-point energy; relative to separate molecules; products apart, ions in contact; closed-shell steps only; machine-learned potential)

reactant: C/C=C/[O:2][F:3].SC(Br)[SH:1]
product: C/C=C/[O-:2].SC(Br)[SH+:1][F:3]
bonds: broken O2–F3; formed S1–F3
barrier: 21 ± 9 kJ/mol
reaction energy: -58 ± 9 kJ/mol

reactant: CN(C(C)(C)[CH2:2][OH:3])[SiH2:1]C
product: CN(C(C)(C)[CH3:2])[SiH:1](C)[OH:3]
bonds: broken Si1–H4, C2–O3; formed Si1–O3, C2–H4
barrier: 306 ± 3 kJ/mol
reaction energy: -191 ± 3 kJ/mol

reactant: C[SiH2][N:1](C)[C:2](C)(C)[CH2:3][OH:4]
product: C[SiH2][N:1](C)[CH2:3][C:2](C)(C)[OH:4]
bonds: broken N1–C2, C3–O4; formed N1–C3, C2–O4
barrier: 327 ± 3 kJ/mol
reaction energy: -18 ± 3 kJ/mol

reactant: C[SiH2]N(C)[C:1](C)(C)[CH2:2][OH:3]
product: C[SiH2]N(C)[CH:1](C)C.[CH2:2]=[O:3]
bonds: broken C1–C2, O3–H4; formed C1–H4
barrier: 392 ± 3 kJ/mol
reaction energy: 88 ± 3 kJ/mol

reactant: C[SiH2]N(C)[C:1](C)([CH3:2])[CH2:3]O
product: C[SiH2]N(C)[C:1](C)=[CH2:2].O[CH3:3]
bonds: broken C1–C3, C2–H4; formed C3–H4
barrier: 399 ± 3 kJ/mol
reaction energy: 84 ± 3 kJ/mol

reactant: C[O+:1](COCC(F)(F)F)[CH2:2][O:3][CH3:4]
product: C[O+:1](COCC(F)(F)F)[CH3:4].[CH2:2]=[O:3]
bonds: broken O1–C2, O3–C4; formed O1–C4
barrier: 256 ± 4 kJ/mol
reaction energy: 38 ± 4 kJ/mol

reactant: C[O+:2](C[O:1]CC(F)(F)F)[CH2:3][O:4][CH3:5]
product: C[O:2]C[O+:1](CC(F)(F)F)[CH3:5].[CH2:3]=[O:4]
bonds: broken O2–C3, O4–C5; formed O1–C5
barrier: 258 ± 4 kJ/mol
reaction energy: 33 ± 4 kJ/mol

reactant: COC[O+:2]([CH2:1]OCC(F)(F)F)[CH3:3]
product: COC/[O+:2]=[CH:1]\OCC(F)(F)F.[CH4:3]
bonds: broken C1–H4, O2–C3; formed C3–H4
barrier: 299 ± 4 kJ/mol
reaction energy: -41 ± 4 kJ/mol

reactant: C[O+:2](CO[CH2:1]C(F)(F)F)[CH2:3][O:4][CH3:5]
product: C[O:2]C/[O+]=[CH:1]/C(F)(F)F.[CH2:3]=[O:4].[CH4:5]
bonds: broken C1–H6, O2–C3, O4–C5; formed H6–C5
barrier: 319 ± 4 kJ/mol
reaction energy: 100 ± 4 kJ/mol

reactant: C[O+:4](CO[CH3:5])[CH2:3][O:2][CH2:1]C(F)(F)F
product: C[O:4]CO[CH2:5][O+:2]=[CH2:3].FC(F)(F)[CH3:1]
bonds: broken C1–O2, C3–O4, C5–H6; formed C1–H6, O2–C5
barrier: 335 ± 4 kJ/mol
reaction energy: 6 ± 4 kJ/mol

reactant: CN(C)/[N:3]=C(\Cl)[S:2][CH3:1]
product: CN(C)[N:3](C(Cl)=[S:2])[CH3:1]
bonds: broken C1–S2; formed C1–N3
barrier: 261 ± 2 kJ/mol
reaction energy: 0 ± 2 kJ/mol

reactant: C1C[C@@H:3]2COC[C@:2]12[Br:1]
product: C1C[C:3]2=[C:2]1COC2.[BrH:1]
bonds: broken Br1–C2, C3–H4; formed Br1–H4
barrier: 277 ± 2 kJ/mol
reaction energy: 169 ± 3 kJ/mol

reactant: Br[C@:1]12COC[C@H:4]1[CH2:3][CH2:2]2
product: Br[C:1](COC[CH:4]=[CH2:3])=[CH2:2]
bonds: broken C1–C4, C2–C3
barrier: 282 ± 9 kJ/mol
reaction energy: 85 ± 2 kJ/mol

reactant: CO[C:1]1([CH3:2])[S:3][S:4]1
product: CO[C:1](=[S:3])[S:4][CH3:2]
bonds: broken C1–C2, S3–S4; formed C2–S4
barrier: 288 ± 9 kJ/mol
reaction energy: -30 ± 2 kJ/mol

reactant: C[O:1][C:2]1([CH3:3])SS1
product: C[OH:1].S1S[C:2]1=[CH2:3]
bonds: broken O1–C2, C3–H4; formed O1–H4
barrier: 339 ± 2 kJ/mol
reaction energy: 122 ± 2 kJ/mol

reactant: CCC(=O)C[C:1]1(C)N[SiH2:2]1
product: CCC(=O)C/[C:1](C)=[NH+]\[SiH2-:2]
bonds: broken C1–Si2
barrier: 182 ± 9 kJ/mol
reaction energy: 38 ± 3 kJ/mol

reactant: CC[C:1](CC1(C)N[SiH2:3]1)=[O:2]
product: CC[C@@H:1]1C[C@]2(C)N[Si@@H:3]2[O:2]1
bonds: broken Si3–H4; formed C1–H4, O2–Si3
barrier: 212 ± 3 kJ/mol
reaction energy: -111 ± 3 kJ/mol

reactant: CCC(=O)[CH2:1][C:2]1(C)[SiH2][NH:3]1
product: CCC(=O)/[CH:1]=[C:2](/C)[SiH2][NH2:3]
bonds: broken C1–H4, C2–N3; formed N3–H4
barrier: 219 ± 3 kJ/mol
reaction energy: -135 ± 3 kJ/mol

reactant: CCC(=O)C[C:1]1([CH3:2])[SiH2][NH:3]1
product: CCC(=O)C[C:1]([SiH2][NH2:3])=[CH2:2]
bonds: broken C1–N3, C2–H4; formed N3–H4
barrier: 232 ± 3 kJ/mol
reaction energy: -118 ± 3 kJ/mol

reactant: CCC(=O)C[C:1]1([CH3:2])[SiH2][NH:3]1
product: CCC(=O)C[C:1]1=[N:3][SiH2]1.[CH4:2]
bonds: broken C1–C2, N3–H4; formed C2–H4
barrier: 373 ± 9 kJ/mol
reaction energy: 82 ± 3 kJ/mol

reactant: CCC(=O)[CH2:1][C:2]1(C)[SiH2][NH:3]1
product: CCC(=O)[CH3:1].C[C:2]1=[N:3][SiH2]1
bonds: broken C1–C2, N3–H4; formed C1–H4
barrier: 418 ± 3 kJ/mol
reaction energy: 78 ± 3 kJ/mol

reactant: NP(SSCO)C(F)[CH:2]([NH2:1])[NH2:3]
product: NP(SSCO)C(F)[CH:2]=[NH:1].[NH3:3]
bonds: broken N1–H4, C2–N3; formed N3–H4
barrier: 247 ± 3 kJ/mol
reaction energy: 70 ± 3 kJ/mol

reactant: NC(N)C(F)P(N)S[S:1][CH2:2][OH:3]
product: NC(N)C(F)P(N)S[SH:1].[CH2:2]=[O:3]
bonds: broken S1–C2, O3–H4; formed S1–H4
barrier: 248 ± 3 kJ/mol
reaction energy: 89 ± 3 kJ/mol

reactant: NP(SSCO)[CH:3](F)[CH:2](N)[NH2:1]
product: NP(SSCO)/[C:3](F)=[CH:2]/N.[NH3:1]
bonds: broken N1–C2, C3–H4; formed N1–H4
barrier: 262 ± 3 kJ/mol
reaction energy: 54 ± 3 kJ/mol

reactant: NP(SSCO)[CH:3](F)[CH:2](N)[NH2:1]
product: NP(SSCO)[CH2:3]F.N[CH:2]=[NH:1]
bonds: broken N1–H4, C2–C3; formed C3–H4
barrier: 273 ± 3 kJ/mol
reaction energy: 53 ± 3 kJ/mol

reactant: NC(N)C(F)[P:1]([NH2:2])[S:3]SCO
product: NC(N)C(F)[P:1]=[NH:2].OCS[SH:3]
bonds: broken P1–S3, N2–H4; formed S3–H4
barrier: 274 ± 3 kJ/mol
reaction energy: 189 ± 3 kJ/mol